Calculated reaction path (electronic energies, gas phase; ±6 kJ/mol)

C=CC1CN(SC=S)/C1=N\N → C=CC1CN=C1N=[NH2+].S=C[S-] (dissociation)

20
reactant, positions in Å
C 3.07 1.03 -0.80
C 2.01 0.35 -0.35
C 0.82 0.99 0.25
C 0.33 0.43 1.62
N -1.03 0.26 1.03
S -2.11 -0.94 1.49
C -1.52 -2.37 0.72
S -2.21 -3.82 0.93
C -0.53 0.55 -0.28
N -0.99 0.46 -1.45
N -2.26 -0.10 -1.61
H 3.10 2.11 -0.76
H 3.92 0.52 -1.24
H 2.00 -0.73 -0.42
H 0.92 2.08 0.26
H 0.35 1.11 2.47
H 0.79 -0.52 1.87
H -0.68 -2.19 0.05
H -2.59 0.18 -2.52
H -2.91 0.23 -0.90

20
transition state, 150 kJ/mol above the reactant
C 3.14 0.48 -0.43
C 1.93 0.13 -0.01
C 0.88 1.11 0.37
C 0.15 0.93 1.74
N -1.16 0.82 1.03
S -2.21 -1.72 0.76
C -1.36 -2.58 -0.41
S -1.17 -4.20 -0.27
C -0.53 0.89 -0.12
N -1.07 0.63 -1.33
N -2.33 0.29 -1.16
H 3.42 1.52 -0.53
H 3.88 -0.26 -0.69
H 1.67 -0.92 0.08
H 1.23 2.13 0.22
H 0.19 1.76 2.43
H 0.40 -0.00 2.25
H -0.94 -2.02 -1.24
H -2.85 0.07 -1.99
H -2.82 0.58 -0.32

20
product, 115 kJ/mol relative to the reactant
C 2.93 -0.11 -0.65
C 1.79 -0.19 0.04
C 0.95 1.00 0.37
C 0.40 1.09 1.83
N -1.00 0.94 1.31
S -2.88 -1.85 -0.34
C -1.27 -2.20 -0.72
S -0.47 -3.62 -0.60
C -0.52 0.86 0.10
N -1.23 0.65 -1.07
N -2.47 0.37 -0.76
H 3.32 0.83 -1.00
H 3.50 -1.00 -0.87
H 1.43 -1.15 0.37
H 1.39 1.92 -0.00
H 0.56 2.04 2.34
H 0.68 0.26 2.47
H -0.75 -1.31 -1.11
H -3.13 0.47 -1.52
H -2.79 0.65 0.17

Changing bonds at start, saddle and product (Å; atoms numbered as listed): N5–S6 1.68, 2.76, 3.74